Calculated reaction energies (gas phase, no zero-point energy; products apart; from a machine-learned potential, ±0.7 kcal/mol)

Reactions of C=C(N)C([SiH3])N(CC)OP
→ C=C(N)/C=N/CC.[SiH3]OP: ΔE -49.4 kcal/mol
→ C=C(N)C([SiH3])[NH+](CC)O[PH-]: ΔE 34.4 kcal/mol
→ CCN1OP[C@](C)(N)[C@H]1[SiH3]: ΔE -16.5 kcal/mol
→ CCN(OP)C([SiH3])C(C)=N: ΔE -1.7 kcal/mol